Lowest calculated barriers found (electronic energies, gas phase; reactants and products apart; closed-shell steps only; from a machine-learned potential, ±0.03 eV)

**CCN(S)C#CN(N)C=O**

| product | reaction energy (eV) | barrier (eV) | kind |
|---|---|---|---|
| C=C.NN(C=O)C=C=NS | 0.32 | 2.17 | loss of ethylene |

---

**NC(=O)ON1CC1**

| product | reaction energy (eV) | barrier (eV) | kind |
|---|---|---|---|
| C1=NC1.NC(=O)O | -0.53 | 1.79 |  |
| C=NCOC(N)=O | -1.98 | 1.85 |  |
| N=C(O)ON1CC1 | 0.67 | 2.26 | [1,3] hydrogen shift |
| N=C=O.ON1CC1 | 0.86 | 2.28 | loss of isocyanic acid |
| [NH2+]=C1OCC[N-]O1 | 1.48 | 2.44 | [1,4] shift of a group |

---

**C=CC1COC1.O=C(F)S**

| product | reaction energy (eV) | barrier (eV) | kind |
|---|---|---|---|
| CC(OC(F)=S)C1COC1 | -0.34 | 1.09 | addition |
| CC(SC(=O)F)C1COC1 | -1.19 | 1.68 | addition |
| OC(F)(S)CC=C1COC1 | -0.18 | 1.75 | addition |
| FC(S)OCC=C1COC1 | 0.45 | 2.35 | addition |